Lowest calculated barriers found (gas phase, no zero-point energy; products apart; closed-shell steps only)

C#CCP[N+](=O)[O-]

| product | barrier (kJ/mol) | reaction energy (kJ/mol) | kind |
|---|---|---|---|
| C#CCPON=O | 120 ± 2 | -35 ± 2 | [1,2] shift of a group |
| C#CC=P.O=NO | 146 ± 2 | 83 ± 2 |  |
| C=C=CO[N+]([O-])=P | 186 ± 3 | 102 ± 2 | [3,3] sigmatropic shift |
| C#CC/P=[N+](\[O-])O | 187 ± 2 | 28 ± 2 | [1,3] hydrogen shift |

CCCPc1ccco1

| product | barrier (kJ/mol) | reaction energy (kJ/mol) | kind |
|---|---|---|---|
| CCCP1[C@@H]2C=CO[C@@H]21 | 239 ± 9 | 71 ± 3 |  |
| C=CC.P=C1CC=CO1 | 256 ± 3 | 171 ± 3 | loss of propene |
| C[C@@H]1CP[C@@]12C=CCO2 | 321 ± 3 | 73 ± 3 |  |
| CCCP=C=C/C=C\O | 331 ± 3 | 130 ± 3 |  |
| C1=C[C@H]2CCCP[C@H]1O2 | 354 ± 3 | 199 ± 3 |  |

CC(=O)CCPO

| product | barrier (kJ/mol) | reaction energy (kJ/mol) | kind |
|---|---|---|---|
| CC1(O)CCPO1 | 153 ± 2 | -20 ± 2 |  |
| CC1CCP(O)O1 | 182 ± 2 | -113 ± 2 |  |
| CC(=O)C1C[PH2]1O | 202 ± 2 | 135 ± 2 |  |
| CC(=O)CC=P.O | 276 ± 2 | 135 ± 2 | loss of water |
| C/C(O)=C\CPO | 289 ± 2 | 46 ± 2 | [1,3] hydrogen shift |
| CCPOC(C)=O | 327 ± 2 | -34 ± 2 |  |

Fc1ccc(PC[SiH3])cc1

| product | barrier (kJ/mol) | reaction energy (kJ/mol) | kind |
|---|---|---|---|
| FC1=CCC2=CC1[SiH2]CP2 | 267 ± 3 | 146 ± 3 |  |
| C=Pc1ccc(F)cc1.[SiH4] | 291 ± 3 | 132 ± 3 |  |
| FC1=CC/C(=P/C[SiH3])C=C1 | 296 ± 3 | 114 ± 3 | [1,3] hydrogen shift |
| F[C@]12C=C[C@@H](C=C1)PC[SiH2]2 | 332 ± 3 | 301 ± 3 |  |

N#CCCPO

| product | barrier (kJ/mol) | reaction energy (kJ/mol) | kind |
|---|---|---|---|
| N=C1CCPO1 | 240 ± 2 | -12 ± 2 |  |
| N#CCC=P.O | 268 ± 2 | 136 ± 2 | loss of water |
| [NH+]#CCC[P-]O | 268 ± 9 | 252 ± 9 | [1,5] hydrogen shift |
| OP1CC[C]N1 | 282 ± 2 | 86 ± 2 |  |
| C=PO.CC#N | 342 ± 9 | 68 ± 2 |  |
| N=C1CCP1O | 349 ± 2 | 49 ± 2 |  |
| C1=NC1.C=PO | 358 ± 2 | 270 ± 2 |  |
| N=C=CCPO | 379 ± 2 | 110 ± 2 |  |

CCCPc1ccc(C#N)cc1

| product | barrier (kJ/mol) | reaction energy (kJ/mol) | kind |
|---|---|---|---|
| C=CC.N#CC1=CCC(=P)C=C1 | 271 ± 4 | 230 ± 4 | loss of propene |

CC(=O)CPCc1ccncc1

| product | barrier (kJ/mol) | reaction energy (kJ/mol) | kind |
|---|---|---|---|
| CC1=CPC[C@@H]2C=CN=C[C@H]2O1 | 301 ± 4 | 159 ± 4 |  |
| CC(=O)CP1CC2=CCN=CC21 | 359 ± 4 | 126 ± 4 |  |

CC(=O)PCc1ccco1

| product | barrier (kJ/mol) | reaction energy (kJ/mol) | kind |
|---|---|---|---|
| C/C(O)=P\Cc1ccco1 | 206 ± 3 | 36 ± 3 | [1,3] hydrogen shift |
| CC1=PCC2(CC=CO2)O1 | 223 ± 3 | 17 ± 3 |  |
| C.O=C=PCc1ccco1 | 319 ± 3 | 54 ± 3 | loss of methane |
| CC=O.P=Cc1ccco1 | 441 ± 3 | 105 ± 3 | loss of acetaldehyde |

COCPc1cccs1

| product | barrier (kJ/mol) | reaction energy (kJ/mol) | kind |
|---|---|---|---|
| COC/P=C1/CC=CS1 | 297 ± 3 | 75 ± 3 | [1,3] hydrogen shift |
| COC/P=C1/C=CCS1 | 337 ± 3 | 50 ± 3 | [1,5] hydrogen shift |
| C1=C[C@@H]2PCOC[C@@H]1S2 | 387 ± 3 | 294 ± 3 |  |

CCPc1ccccc1

| product | barrier (kJ/mol) | reaction energy (kJ/mol) | kind |
|---|---|---|---|
| CCP=C1C=CCC=C1 | 336 ± 3 | 104 ± 3 | [1,5] hydrogen shift |
| C.C=Pc1ccccc1 | 378 ± 9 | 84 ± 3 | loss of methane |

CC#CPCC(C)C

| product | barrier (kJ/mol) | reaction energy (kJ/mol) | kind |
|---|---|---|---|
| C=C(C)C.CC=C=P | 214 ± 2 | 103 ± 2 |  |
| CC1=P(CC(C)C)=C1 | 235 ± 9 | 15 ± 2 |  |
| C[C@@H]1C[PH]#C[C@H](C)C1 | 341 ± 2 | 131 ± 2 |  |
| C=PC#CC.CCC | 359 ± 2 | 97 ± 2 |  |
| CC#CCPC(C)C | 482 ± 3 | 19 ± 2 |  |

NPCc1cccs1

| product | barrier (kJ/mol) | reaction energy (kJ/mol) | kind |
|---|---|---|---|
| NP1CC12C=CCS2 | 243 ± 2 | 82 ± 2 |  |
| NP1CC12CC=CS2 | 244 ± 2 | 83 ± 2 |  |
| N.P=Cc1cccs1 | 247 ± 2 | 103 ± 2 | loss of ammonia |